Computed reactant, transition state and product (gas phase, electronic energies; ±0.6 kcal/mol)

NC1CC=COCC1 → C=CC(N)CCC=O

Start (Å)
N -1.240 0.767 1.649
C -0.311 -0.204 1.074
C 1.027 0.479 0.780
C 1.073 1.265 -0.504
C 0.848 0.811 -1.741
O 0.470 -0.425 -2.158
C 0.049 -1.370 -1.172
C -0.948 -0.785 -0.187
H -2.156 0.349 1.767
H -0.930 1.050 2.570
H -0.106 -1.033 1.765
H 1.258 1.145 1.613
H 1.816 -0.275 0.780
H 1.342 2.310 -0.450
H 0.951 1.469 -2.592
H 0.924 -1.782 -0.662
H -0.405 -2.169 -1.753
H -1.672 -1.553 0.096
H -1.499 0.010 -0.693

Saddle point (Å), 49.0 kcal/mol above the start
N -1.132 0.590 1.869
C -0.226 -0.293 1.140
C 1.014 0.517 0.701
C 0.669 1.274 -0.563
C 0.981 0.718 -1.808
O 1.264 -0.507 -1.935
C -0.251 -1.635 -0.970
C -0.898 -0.694 -0.166
H -1.969 0.090 2.138
H -0.694 0.911 2.723
H 0.079 -1.173 1.715
H 1.328 1.193 1.495
H 1.835 -0.166 0.486
H 0.405 2.321 -0.516
H 0.780 1.316 -2.704
H 0.620 -2.166 -0.625
H -0.741 -2.033 -1.846
H -1.981 -0.635 -0.229
H -0.588 0.429 -0.722

Product (Å), -0.4 kcal/mol from the start
N -1.173 0.393 1.586
C -0.099 -0.388 0.960
C 1.006 0.575 0.515
C 0.551 1.585 -0.531
C 0.809 1.177 -1.955
O 1.452 0.215 -2.297
C -0.649 -2.490 -0.272
C -0.689 -1.163 -0.179
H -1.921 -0.222 1.879
H -0.827 0.859 2.415
H 0.353 -1.109 1.651
H 1.358 1.105 1.403
H 1.843 -0.001 0.124
H 1.058 2.546 -0.407
H 0.374 1.851 -2.717
H -0.167 -3.089 0.490
H -1.084 -3.011 -1.112
H -1.189 -0.584 -0.949
H -0.514 1.807 -0.424

Bond lengths, start to saddle to product (Å; atoms in order): O6–C7 1.43, 2.12, 3.98; C8–H19 1.09, 1.29, 2.98; C4–H19 2.87, 1.52, 1.09